Calculated reaction energies (gas phase, electronic energies; reactants and products apart; machine-learned potential, ±0.8 kcal/mol)

FC1N[CH2:2]C1=[O:1].SC[C:3]1=[CH:4]S1 → F[C@@H]1N[CH:2]=C1[O:1][C@:3]1(CS)S[CH2:4]1 (addition): broken C2-H5; formed O1-C3, H5-C4; ΔE = -32 kcal/mol

FC1[C:2](=[O:1])C[NH:3]1.SCC1=CS1 → F[C@H]1[C@@:2]2([OH:1])C[N:3]12.SCC1=CS1 (exchange): broken N3-H4; formed O1-H4, C2-N3; ΔE = +29 kcal/mol